Calculated reaction energies (gas phase, electronic energies; products apart; ±3 kJ/mol)

reactant: CS[N:1]([O:2]C(Cl)=[S:3])[CH:4](C)O
product: CS/[N:1]=[C:4](/C)O.ClC(=[O:2])[SH:3]
bonds: broken N1–O2, C4–H5; formed S3–H5
reaction energy: -182 kJ/mol

reactant: CS[N:1]([O:2]C(Cl)=[S:3])[CH:4](C)O
product: CS/[N:1]=[C:4](\C)O.ClC(=[O:2])[SH:3]
bonds: broken N1–O2, C4–H5; formed S3–H5
reaction energy: -183 kJ/mol

reactant: CSN(O[C:1](Cl)=[S:2])C(C)[OH:3]
product: CSN1O[C@:1](Cl)([SH:2])[O:3][C@@H]1C
bonds: broken O3–H4; formed C1–O3, S2–H4
reaction energy: -3 kJ/mol

reactant: CC(O)[N:2]([S:1]C)[O:3][C:4](=S)Cl
product: CC(O)[N:2]=[O:3].C[S:1][C:4](=S)Cl
bonds: broken S1–N2, O3–C4; formed S1–C4
reaction energy: 44 kJ/mol